Computed reactions, easiest found (gas phase, electronic energies; relative to separate molecules; products apart, ions in contact; closed-shell steps only)

# C#C[C@@H](F)[C@@H](C)[C@](C)(N)CF
1. C=C=CF.C=CC(C)(N)CF; Ea = 260 ± 3 kJ/mol, ΔE +113 ± 3 kJ/mol
2. C#C[C@@H](F)[C@@H](C)C(=C)CF.N; Ea = 311 ± 3 kJ/mol, ΔE +72 ± 3 kJ/mol
3. C[C@@H]1[C@H](F)C=CN[C@]1(C)CF; Ea = 359 ± 9 kJ/mol, ΔE -166 ± 3 kJ/mol


# C=C(O)C(F)F.N=NC1CNC1
1. NN(CC(=O)C(F)F)C1CNC1; Ea = 79 ± 4 kJ/mol, ΔE -88 ± 4 kJ/mol


# Br.N=C=NCc1ccc(F)cc1
1. N=C=NC[C@H]1C=C[C@](F)(Br)C=C1; Ea = 160 ± 4 kJ/mol, ΔE +57 ± 4 kJ/mol
2. N=C=NCC1=CC=C(F)CC1Br; Ea = 164 ± 4 kJ/mol, ΔE +45 ± 4 kJ/mol
3. N=C=NC[C@@H]1C=CC(F)=C[C@H]1Br; Ea = 174 ± 4 kJ/mol, ΔE +52 ± 4 kJ/mol
4. N=C=NCC1=CC=C(F)C(Br)C1; Ea = 189 ± 4 kJ/mol, ΔE +49 ± 4 kJ/mol


# Br.C=CC1=CC(=O)NC1=O
1. C=CC1=CC(O)(Br)NC1=O; Ea = 59 ± 3 kJ/mol, ΔE +12 ± 3 kJ/mol
2. C=CC1(Br)CC(=O)NC1=O; Ea = 145 ± 9 kJ/mol, ΔE -57 ± 3 kJ/mol
3. O=C1C=C(CCBr)C(=O)N1; Ea = 168 ± 3 kJ/mol, ΔE -79 ± 3 kJ/mol
4. C=C[C@@H]1C(=O)NC(=O)[C@H]1Br; Ea = 192 ± 3 kJ/mol, ΔE -46 ± 3 kJ/mol


# CCC/N=N/C(C)=C(\O)CO
1. CCCN/N=C(/C)C(=O)CO; Ea = 8 ± 3 kJ/mol, ΔE -42 ± 3 kJ/mol


# C=C(C)OC(C)(N)CN
1. CC(=N)CN.CC(C)=O; Ea = 117 ± 3 kJ/mol, ΔE 0 ± 3 kJ/mol
2. C=C(N)CN.CC(C)=O; Ea = 148 ± 3 kJ/mol, ΔE +13 ± 3 kJ/mol
3. C/C(N)=C/N.C=C(C)O; Ea = 160 ± 3 kJ/mol, ΔE +49 ± 3 kJ/mol
4. C/C(N)=C\N.CC(C)=O; Ea = 168 ± 3 kJ/mol, ΔE +18 ± 3 kJ/mol
5. C=C=C.CC(N)(O)CN; Ea = 348 ± 3 kJ/mol, ΔE +118 ± 3 kJ/mol


# N=CSC1CC1.O=c1[nH]c(P)cs1
1. N[C@@H](SC1CC1)[C@H]1SC(=O)NC1=P; Ea = 76 ± 4 kJ/mol, ΔE -73 ± 4 kJ/mol
2. O=C1NC(=P)C(NCSC2CC2)S1; Ea = 145 ± 4 kJ/mol, ΔE -31 ± 4 kJ/mol


# CN(C)C.O=C1C=CC(=O)N1
1. C[NH+](C)C.O=C1C=CC([O-])=N1; Ea = 20 ± 3 kJ/mol, ΔE +8 ± 3 kJ/mol
2. C=CC(=O)N=C=O.CN(C)C; Ea = 212 ± 4 kJ/mol, ΔE +67 ± 3 kJ/mol
3. C[C@@H]1C(=O)NC(=O)[C@@H]1N(C)C; Ea = 244 ± 3 kJ/mol, ΔE -108 ± 3 kJ/mol
4. CN(C)CO.[O-]C1=CC=C=[NH+]1; Ea = 330 ± 4 kJ/mol, ΔE +271 ± 3 kJ/mol